Calculated reaction energies (electronic energies, gas phase; reactants and products apart; ±0.8 kcal/mol)

C=NC1C=N1.FC1NOCO1

| product | reaction energy (kcal/mol) |
|---|---|
| C=N[C@H]1N[C@H]1N1OCO[C@@H]1F | -29.2 |

COC1=NCCCC1(Cl)C=O

| product | reaction energy (kcal/mol) |
|---|---|
| CO[C@]12N=CCC[C@@]1(Cl)[C@H]2O | 29.6 |
| COC1=C(C=O)CCC=N1.Cl | 16.7 |
| COC1=NCCC=C1C=O.Cl | 12.5 |
| CO/C=N/CCCC(Cl)=C=O | 27.0 |
| C=C[C@](Cl)(C=O)[C@H](N=C)OC | 38.7 |
| COC1=N/CCCO/C=C\1Cl | 20.2 |
| C=C[C@](Cl)(C=O)[C@@H](N=C)OC | 38.3 |